Calculated relative energies of isomers, kJ/mol (gas phase, electronic energies; best shapes found; ±2 kJ/mol)

CNS/C=C\CCO < CNSCC1CCO1 < C/N=[S+]/[CH-]CCCO
0, 38, 77